[R]C=CC(Br)OC=C ([3,3] sigmatropic shift): computed barriers for 5 substituents R (gas phase, no zero-point energy; lowest routes found; from a machine-learned potential, ±3 kJ/mol)

R = dimethylphosphino: C=COC(Br)/C=C/P(C)C → CP(C)C(/C=C/Br)CC=O

barrier relative to R = H, reaction energy (kJ/mol)
R = H, 0, -68
R = dimethylphosphino, +6, -56
R = chloro, +8, -67
R = formyl, +14, -56
R = tert-butyl, +27, -58
(R = H: 142 kJ/mol)